Isomers, calculated energies in kJ/mol (gas phase, no zero-point energy; best shapes found; ±2 kJ/mol)

CC1=NNCC1F < C/C(F)=C(/C)N=N < C=C1NNCC1F < C=C(F)C(C)N=N < C[C@H]1N=[NH+][CH-][C@@H]1F ≈ CC1=[NH+][N-]CC1F < CC1=C(F)C[NH2+][N-]1
0, 57, 58, 90, 91, 91, 196